Easiest reactions found, calculated (gas phase, electronic energies; reactants and products apart; closed-shell steps only)

CCC(=O)C#CC(=O)F
→ C=C.O=C=C=CC(=O)F: barrier 220 ± 3 kJ/mol; ΔE 120 ± 3 kJ/mol  (loss of ethylene)
→ C/C=C(/O)C#CC(=O)F: barrier 297 ± 3 kJ/mol; ΔE 24 ± 3 kJ/mol  ([1,3] hydrogen shift)
→ C#CC(=O)F.CC=C=O: barrier 324 ± 3 kJ/mol; ΔE 121 ± 3 kJ/mol
→ C=C.O=CC#CC(=O)F: barrier 368 ± 3 kJ/mol; ΔE 149 ± 3 kJ/mol  (loss of ethylene)
CC1(C)COC(O)(F)O1
→ CC1(C)COC(=O)O1.F: barrier 113 ± 3 kJ/mol; ΔE -14 ± 3 kJ/mol  (loss of hydrogen fluoride)
→ CC(C)(CO)OC(=O)F: barrier 185 ± 3 kJ/mol; ΔE 1 ± 3 kJ/mol
→ CC(C)(O)COC(=O)F: barrier 190 ± 3 kJ/mol; ΔE -9 ± 3 kJ/mol
→ C=C(C)COC(O)(O)F: barrier 266 ± 3 kJ/mol; ΔE 59 ± 3 kJ/mol
→ CC1(C)CO1.O=C(O)F: barrier 298 ± 3 kJ/mol; ΔE 106 ± 3 kJ/mol
→ CC(C)(F)COC(=O)O: barrier 316 ± 3 kJ/mol; ΔE -39 ± 3 kJ/mol
CSC(=O)C(C)(Br)OC(C)=S
→ Br.C=C(OC(C)=S)C(=O)SC: barrier 191 ± 3 kJ/mol; ΔE 72 ± 3 kJ/mol  (loss of hydrogen bromide)
→ C=C(Br)C(=O)SC.CC(=O)S: barrier 196 ± 3 kJ/mol; ΔE 42 ± 3 kJ/mol
→ CS/C(OSC(C)=O)=C(\C)Br: barrier 204 ± 9 kJ/mol; ΔE 88 ± 3 kJ/mol  ([3,3] sigmatropic shift)
→ CSC(=O)C(C)(Br)SC(C)=O: barrier 213 ± 3 kJ/mol; ΔE -57 ± 3 kJ/mol  ([1,3] shift of a group)
→ C=C(S)OC(C)(Br)C(=O)SC: barrier 281 ± 3 kJ/mol; ΔE 60 ± 3 kJ/mol  ([1,3] hydrogen shift)
CC1(C(F)=S)CCCC1=S
→ C=CCC(=S)/C(C)=C(/F)S: barrier 253 ± 3 kJ/mol; ΔE 103 ± 3 kJ/mol
→ C[C@]12CCC=C1SS[C@@H]2F: barrier 258 ± 9 kJ/mol; ΔE -23 ± 3 kJ/mol
→ CC1(C(F)=S)CCC=C1S: barrier 265 ± 3 kJ/mol; ΔE 7 ± 3 kJ/mol  ([1,3] hydrogen shift)
→ C=C(CCCC=S)C(F)=S: barrier 272 ± 3 kJ/mol; ΔE 81 ± 3 kJ/mol
→ C=C1CCCC1=S.FC=S: barrier 322 ± 9 kJ/mol; ΔE 113 ± 3 kJ/mol
→ C[C@]12C[C@H](CC1=S)[C@]2(F)S: barrier 334 ± 3 kJ/mol; ΔE 58 ± 3 kJ/mol
CCN(SC(C)=N)C(C)NC
→ C=C.CNC(C)NSC(C)=N: barrier 339 ± 3 kJ/mol; ΔE 97 ± 3 kJ/mol  (loss of ethylene)
N#COC(=O)C1NO1
→ N#COC(=O)C(N)=O: barrier 172 ± 9 kJ/mol; ΔE -295 ± 2 kJ/mol
→ N=C=O.O=C=C1NO1: barrier 242 ± 2 kJ/mol; ΔE 127 ± 3 kJ/mol  (loss of isocyanic acid)
→ N#CO/C([O-])=C1/N[OH+]1: barrier 324 ± 2 kJ/mol; ΔE 267 ± 2 kJ/mol  ([1,2] hydrogen shift)
C=C/N=C/SC.FC([SiH3])S
→ C/C=N/[C@H]([SiH2][C@H](F)S)SC: barrier 212 ± 9 kJ/mol; ΔE -107 ± 3 kJ/mol  (addition)
→ CSC/N=C/C[SiH2]C(F)S: barrier 228 ± 3 kJ/mol; ΔE -111 ± 3 kJ/mol  (addition)
B/C(O)=C\C.CN(C=S)SS
→ CC1C(=O)[BH2-][S+]1CN(C)SS: barrier 114 ± 3 kJ/mol; ΔE -88 ± 3 kJ/mol